Computed barriers for different R in [R]CN=C=N with methanethiol (addition) (gas phase, no zero-point energy; relative to separate molecules; closed-shell steps only; lowest routes found; ±0.03 eV)

R = formyl: CS.N=C=NCC=O → N=C(CS)NCC=O

R,barrier / eV,reaction energy / eV
trifluoromethyl,3.08,-1.12
isopropyl,3.10,-1.06
dimethylamino,3.16,-0.95
methyl,3.16,-1.04
formyl,3.26,-1.08